Isomers, calculated energies in kJ/mol (electronic energies, gas phase; best shapes found)

isomer,energy
COC(=O)CC(C)(C)C,0
CO/C(O)=C\C(C)(C)C,126 ± 2
CC(C)(C)CC1(O)CO1,128 ± 2
C=C(OC)OC(C)(C)C,140 ± 2
CCC(C)(C)O[C]OC,236 ± 2

isomer,energy
CC1C=C(CN)OC1=O,0
COC(=O)/C=C\C=C/N,48 ± 3
COc1ccc(CN)o1,96 ± 3
COC1C=C/C(=C/N)O1,121 ± 3
COC(=O)C=C=CCN,136 ± 3

isomer,energy
CC(=O)/C=C\C(C)Cl,0
C/C(Cl)=C/C=C(\C)O,18 ± 2
C/C(O)=C/C=C(\C)Cl,23 ± 2
C[C@@]1(Cl)C=C[C@]1(C)O,75 ± 2
C[C@@]1(Cl)C[C@@H]2O[C@@]21C,116 ± 2

isomer,energy
CC1=C(C)N(C)C(=S)C1,0
CN1C(=S)[C@]2(C)C[C@]12C,152 ± 3
C/N=C(/C)CC(C)=C=S,156 ± 3

isomer,energy
C=CCOC(=O)CO[N+](=O)[O-],0
C/C=C\OC(=O)CO[N+](=O)[O-],1 ± 3
C=CCOC1(O[N+](=O)[O-])CO1,159 ± 3

isomer,energy
NC(=O)C1(N)CC=NN1,0
N=C(O)C1(N)CC=NN1,60 ± 3
N=C(C/C=N\N)C(N)=O,65 ± 3
N=NCCC(=N)C(N)=O,78 ± 3
C=C/N=[NH+]/C(N)=C(\N)[O-],126 ± 3
N[C@@]1(O)N2N=CC[C@@]21N,165 ± 3
N=NC1CC(N)=C(N)O1,167 ± 3

isomer,energy
CCCOC(=O)OC,0
COC(=O)CCCO,16 ± 1
COC1(O)CCCO1,53 ± 1
CO/C(O)=C/CCO,122 ± 1
CO/C(O)=C\CCO,139 ± 1
CO[C@]1(O)C[C@H]1CO,178 ± 1

isomer,energy
O=CC=C=C1N=C(P)CN1,0
O=CC#CC1=NC(P)CN1,13 ± 3
O=CC=C=C1NCC2PN12,37 ± 3

isomer,energy
CC(C)c1ccc(Br)o1,0
CCCc1ccc(Br)o1,4 ± 3
CC(C)C=C=CC(=O)Br,71 ± 3
CC(C)=C=CCC(=O)Br,74 ± 3
CC(C)C(=O)C=C=CBr,115 ± 3
CC(C)=C=C/C=C(\O)Br,133 ± 3

isomer,energy
CC(C)C1(N)CNC1=O,0
C=[NH+]/C([O-])=C(\N)C(C)C,141 ± 9
CC(C)[C@]12CN[C@@]1(O)N2,173 ± 3